Computed reactant, transition state and product (electronic energies, gas phase; from a machine-learned potential, ±0.7 kcal/mol)

CO[C@H]1C=C(CO)[C@]1(C)N → CO/C=C/C(CO)=C(\C)N (ring opening)

Start (Å)
C -2.4 -1.7 0.9
O -1.9 -1.1 -0.2
C -0.5 -1.0 -0.2
C 0.1 -0.5 -1.5
C 0.8 0.4 -0.9
C 1.8 1.4 -1.4
O 2.2 1.2 -2.7
C 0.2 0.1 0.5
C -0.7 1.2 1.0
N 1.1 -0.3 1.5
H -2.1 -2.8 1.0
H -2.0 -1.2 1.9
H -3.5 -1.6 0.9
H -0.1 -2.0 0.1
H -0.0 -0.9 -2.6
H 1.4 2.4 -1.3
H 2.7 1.4 -0.7
H 2.5 0.3 -2.8
H -1.2 0.9 1.9
H -1.4 1.5 0.3
H -0.1 2.1 1.2
H 1.6 0.5 1.9
H 1.8 -0.9 1.2

Saddle point (Å), 23.8 kcal/mol above the start
C -2.5 -2.2 0.7
O -2.1 -1.1 -0.3
C -0.7 -0.9 -0.3
C -0.2 -0.2 -1.4
C 0.8 0.5 -0.8
C 2.1 1.0 -1.4
O 2.4 0.3 -2.6
C 0.5 0.6 0.6
C -0.7 1.4 1.1
N 1.4 0.4 1.6
H -2.1 -3.1 0.4
H -2.1 -1.9 1.7
H -3.6 -2.2 0.6
H -0.1 -1.6 0.2
H -0.5 -0.2 -2.4
H 2.0 2.1 -1.7
H 2.9 1.0 -0.7
H 2.1 -0.6 -2.5
H -1.2 0.9 1.9
H -1.5 1.5 0.3
H -0.4 2.4 1.4
H 1.4 1.1 2.3
H 2.4 0.2 1.3

Product (Å), -8.4 kcal/mol from the start
C -2.9 -2.4 -0.5
O -2.4 -1.2 -1.0
C -1.2 -0.8 -0.4
C -0.4 0.0 -1.0
C 0.9 0.5 -0.4
C 2.1 0.4 -1.2
O 2.1 -0.6 -2.2
C 0.9 1.1 0.9
C -0.3 1.3 1.8
N 2.1 1.5 1.5
H -2.2 -3.2 -0.8
H -3.0 -2.4 0.5
H -3.9 -2.5 -1.0
H -1.0 -1.2 0.6
H -0.6 0.4 -2.0
H 2.4 1.3 -1.7
H 3.0 0.2 -0.5
H 1.6 -1.3 -1.8
H -0.3 0.7 2.6
H -1.2 1.2 1.2
H -0.3 2.4 2.1
H 2.0 2.2 2.2
H 2.9 1.7 0.8

Bond lengths, start to saddle to product (Å; atoms in order): C3–C8 1.58, 2.14, 3.13